Computed reactions and their energies (gas phase, no zero-point energy; reactants and products apart; closed-shell steps only; machine-learned potential)

reaction, reaction energy (eV)
C=CC1(CN)NSN(C)C1=C>>C=C1/C(=C\C)NSN1C.C=N  1.05 ± 0.03
C=CC1(CN)NSN(C)C1=C>>C#C.CC1=C(CN)NSN1C  1.73 ± 0.03
C=CC1(CN)NSN(C)C1=C>>[CH-]=C1[NH+](C)SNC1(C=C)CN  2.84 ± 0.03
C=CC1(CN)NSN(C)C1=C>>C=C1N2CCCC1(CN)NS2  -0.42 ± 0.03
C[C@@]12NC[C@@H]1O2.N=NC1CNC1>>C[C@@]1(/N=N/C2CNC2)NC[C@@H]1O  -1.66 ± 0.04
C=C(NC)ONC>>C=N.CNC(C)=O  -1.93 ± 0.02
C=C(NC)ONC>>C/N=C(/C)ONC  -0.39 ± 0.02
C/C(Cl)=C1/[C]O1.O=C=NCCO>>C/C(Cl)=C1\OC1OCCN=C=O  -2.65 ± 0.04
CC(C)C1CCC1=O>>C=C=O.C=CC(C)C  1.14 ± 0.01
CC(C)C1CCC1=O>>CC(C)C1(C=O)CC1  0.25 ± 0.01
CC(C)C1CCC1=O>>CC(C)[C@@H]1C[C@H]1C=O  0.25 ± 0.01
CC(C)C1CCC1=O>>CC(C)CCC=C=O  0.17 ± 0.01
CC(C)C1CCC1=O>>CC(C)C1CC=C1O  0.64 ± 0.01
O=C1CCC1c1ccc(Cl)cc1>>C=C.O=C=Cc1ccc(Cl)cc1  1.13 ± 0.04
O=C1CCC1c1ccc(Cl)cc1>>O=CC1(c2ccc(Cl)cc2)CC1  0.24 ± 0.04
O=C1CCC1c1ccc(Cl)cc1>>O=C1CCC=C2C=CC1(Cl)C=C2  1.86 ± 0.04
O=C1CCC1c1ccc(Cl)cc1>>O=C[C@@H]1C[C@H]1c1ccc(Cl)cc1  0.26 ± 0.04
O=C1CCC1Cc1ccccc1>>C=C=O.C=CCc1ccccc1  1.14 ± 0.02
O=C1CCC1Cc1ccccc1>>OC1=C(Cc2ccccc2)CC1  0.60 ± 0.02
O=C1CCC1Cc1ccccc1>>O=C[C@@H]1C[C@@H]1Cc1ccccc1  0.29 ± 0.02
C#CCC1CCC1=O>>C#CCC=C.C=C=O  1.12 ± 0.01
C#CCC1CCC1=O>>C=C=COC1=CCC1  1.17 ± 0.01
C#CCC1CCC1=O>>C=C=C.O=C1C=CC1  1.17 ± 0.01
C#CCC1CCC1=O>>C#C/C=C/CCC=O  0.03 ± 0.01
C#CCC1CCC1=O>>C#CCC1(C=O)CC1  0.18 ± 0.01
C#CCC1CCC1=O>>C#CCC1CC=C1O  0.62 ± 0.01
C#CCC1CCC1=O>>C#CCC1=C(O)CC1  0.49 ± 0.01
C#CCC1CCC1=O>>C1=COC2=C(C1)CC2  -0.43 ± 0.01
OCC1=N[C@@H](S)O[C@H]1Br>>OCC1=[NH+][C@@H]([S-])O[C@H]1Br  1.21 ± 0.03
OCC1=N[C@@H](S)O[C@H]1Br>>OC/C(=N/C=S)C(O)Br  0.50 ± 0.03
OCC1=N[C@@H](S)O[C@H]1Br>>O=C(Br)C(CO)/N=C/S  -0.02 ± 0.03
OCC1=N[C@@H](S)O[C@H]1Br>>O/C=C1\N=COC1Br.S  0.44 ± 0.03
C=C[C@@H](/N=C(/C)F)[C@H](C)F>>C=C=N[C@H](C=C)[C@H](C)F.F  1.32 ± 0.03
C=C[C@@H](/N=C(/C)F)[C@H](C)F>>C/C=C/N=C(/C)F.C=CF  1.08 ± 0.03
C=C[C@@H](/N=C(/C)F)[C@H](C)F>>C=C/C=N/C(C)F.C=CF  1.26 ± 0.03
C=C[C@@H](/N=C(/C)F)[C@H](C)F>>C=C[C@@H](NC(=C)F)[C@H](C)F  0.48 ± 0.03
C=C1SCOC=C1CN>>C=C=C(C=O)CN.C=S  2.02 ± 0.03
C=C1SCOC=C1CN>>C1OCC2=C(CNC2)S1  -0.17 ± 0.03
CC[C@H]1C[C@@](Cl)(NO)C1>>CCC1CC(=NO)C1.Cl  0.38 ± 0.03
CC[C@H]1C[C@@](Cl)(NO)C1>>CCC(C)C/C(Cl)=N/O  -0.61 ± 0.03
CC[C@H]1C[C@@](Cl)(NO)C1>>CCC(C)C/C(Cl)=N\O  -0.51 ± 0.03